Calculated reactions, lowest barriers found (electronic energies, gas phase; products apart; from a machine-learned potential)

Reactant: CC[C@@](Cl)(C=O)[C@@](O)(F)OC
Product: CCC(Cl)(C=O)C(=O)OC.F
Reaction energy: 0 ± 1 kcal/mol
Barrier: 35 ± 1 kcal/mol

Reactant: CC[C@@](Cl)(C=O)[C@@](O)(F)OC
Product: CCC(Cl)(C=O)C(=O)F.CO
Reaction energy: 13 ± 1 kcal/mol
Barrier: 45 ± 1 kcal/mol

Reactant: CC[C@@](Cl)(C=O)[C@@](O)(F)OC
Product: CC[C@@]1(Cl)[C@@H](O)O[C@]1(F)OC
Reaction energy: 10 ± 1 kcal/mol
Barrier: 54 ± 1 kcal/mol

Reactant: CC[C@@](Cl)(C=O)[C@@](O)(F)OC
Product: C/C=C(/Cl)C(O)(F)OC.C=O
Reaction energy: 34 ± 1 kcal/mol
Barrier: 70 ± 1 kcal/mol

Reactant: CC[C@@](Cl)(C=O)[C@@](O)(F)OC
Product: CCC(Cl)C=O.COC(=O)F
Reaction energy: 1 ± 1 kcal/mol
Barrier: 79 ± 1 kcal/mol

Reactant: CC[C@@](Cl)(C=O)[C@@](O)(F)OC
Product: CCC(=C=O)C(O)(F)OC.Cl
Reaction energy: 17 ± 1 kcal/mol
Barrier: 80 ± 2 kcal/mol